Computed reactions, easiest found (gas phase, no zero-point energy; reactants and products apart; from a machine-learned potential)

C=C/C=C/C(F)(F)F
  FC(F)(F)C1C=CC1   Ea = 2.00 ± 0.03 eV, ΔE = +0.39 ± 0.02 eV  (ring closure (ring of 4))
  FC(F)(F)[C@H]1[C@H]2C[C@H]21   Ea = 3.10 ± 0.02 eV, ΔE = +1.22 ± 0.02 eV
  C=CC(F)C=C(F)F   Ea = 3.31 ± 0.02 eV, ΔE = +0.91 ± 0.02 eV  ([1,3] shift of a group)
  C=C[C@H]1[C@H](F)C1(F)F   Ea = 3.51 ± 0.09 eV, ΔE = +1.50 ± 0.02 eV
  CC=C=CC(F)(F)F   Ea = 3.67 ± 0.02 eV, ΔE = +0.60 ± 0.02 eV  ([1,3] hydrogen shift)
  C=CC=C=C(F)F.F   Ea = 3.73 ± 0.02 eV, ΔE = +2.08 ± 0.02 eV  (loss of hydrogen fluoride)
  FC/C=C\C=C(F)F   Ea = 3.93 ± 0.02 eV, ΔE = +0.81 ± 0.02 eV  ([1,5] shift of a group)
  C=C=CC=C(F)F.F   Ea = 4.31 ± 0.02 eV, ΔE = +1.77 ± 0.03 eV  (loss of hydrogen fluoride)

* * *

CC1=C[C@H](S)C[C@@]1(C)C=O
  C[C@]12C=C(S)C[C@@]1(C)[C@H]2O   Ea = 2.03 ± 0.03 eV, ΔE = +0.70 ± 0.03 eV
  C=O.CC1=C(C)CC(S)=C1   Ea = 2.39 ± 0.03 eV, ΔE = +1.13 ± 0.03 eV  (loss of formaldehyde)
  C[C@H]1[C@@H]2S[C@@H]2C[C@@]1(C)C=O   Ea = 2.53 ± 0.03 eV, ΔE = +0.11 ± 0.03 eV
  C=C1[C@@H]2[C@H](S)C[C@@]1(C)[C@@H]2O   Ea = 2.61 ± 0.03 eV, ΔE = +1.11 ± 0.03 eV
  C=C=CC(S)C/C(C)=C/O   Ea = 2.96 ± 0.03 eV, ΔE = +1.81 ± 0.03 eV
  C=C1[C@H]2OC[C@]1(C)C[C@H]2S   Ea = 3.40 ± 0.09 eV, ΔE = +0.52 ± 0.03 eV
  C/C(=C/C=S)C(C)(C)C=O   Ea = 3.47 ± 0.03 eV, ΔE = +0.74 ± 0.03 eV

* * *

C[C@]12N[C@H](C=CO1)CO2
  CC(=N)OC/C=C\C=O   Ea = 1.17 ± 0.03 eV, ΔE = +0.40 ± 0.03 eV
  CC1=NC(CO)C=CO1   Ea = 2.30 ± 0.03 eV, ΔE = +0.06 ± 0.03 eV
  C=C1NC(CO)C=CO1   Ea = 2.56 ± 0.03 eV, ΔE = +0.71 ± 0.03 eV

* * *

C=CC(C=C)OC(=O)CCN
  C=C/C=C/COC(=O)CCN   Ea = 1.80 ± 0.03 eV, ΔE = -0.18 ± 0.03 eV  ([3,3] sigmatropic shift)
  NCCC(=O)O[C@H]1[C@H]2CC[C@H]21   Ea = 2.46 ± 0.03 eV, ΔE = +0.42 ± 0.03 eV
  C=CC1(OC(=O)CCN)CC1   Ea = 2.95 ± 0.03 eV, ΔE = +0.29 ± 0.03 eV
  C=CC(O)C=C.NCC=C=O   Ea = 3.39 ± 0.03 eV, ΔE = +1.75 ± 0.03 eV

* * *

CC(=S)/N=C/Br.NCB(S)CN
  C/C([S-])=N/C(Br)[NH2+]CB(S)CN   Ea = 0.10 ± 0.04 eV, ΔE = -0.63 ± 0.04 eV  (addition)
  C/C(S)=N/C(Br)S[B-]1(CN)C[NH2+]1   Ea = 0.92 ± 0.04 eV, ΔE = -0.71 ± 0.04 eV

* * *

C=CO/C=C/C.N=NC1CCO1
  C/C=C/OC(C)N/N=C1/CCO1   Ea = 1.36 ± 0.04 eV, ΔE = -1.70 ± 0.04 eV  (addition)
  C=COCC(C)N/N=C1/CCO1   Ea = 1.50 ± 0.04 eV, ΔE = -1.46 ± 0.04 eV  (addition)

* * *

C=C(/C=C/NC(C)=O)C(F)F
  C=C(/C=C/N=C(\C)O)C(F)F   Ea = 2.02 ± 0.03 eV, ΔE = +0.47 ± 0.03 eV  ([1,3] hydrogen shift)
  C#CC(=C)C(F)F.CC(=N)O   Ea = 3.18 ± 0.03 eV, ΔE = +2.08 ± 0.03 eV
  C=C(C/C=N/C(C)=O)C(F)F   Ea = 3.24 ± 0.03 eV, ΔE = +0.44 ± 0.03 eV  ([1,3] hydrogen shift)
  C.C=C(/C=C/N=C=O)C(F)F   Ea = 3.72 ± 0.03 eV, ΔE = +0.75 ± 0.03 eV  (loss of methane)

* * *

C=CC(=C)C(=O)OC
  COC(=O)C1=CCC1   Ea = 1.83 ± 0.02 eV, ΔE = +0.33 ± 0.01 eV  (ring closure (ring of 4))
  C=CC1(C)COC1=O   Ea = 2.73 ± 0.02 eV, ΔE = -0.04 ± 0.01 eV
  C=CC(C)=C=O.C=O   Ea = 2.90 ± 0.01 eV, ΔE = +1.41 ± 0.01 eV  (loss of formaldehyde)
  C=C1C(=O)OCC1C   Ea = 2.98 ± 0.09 eV, ΔE = -0.76 ± 0.01 eV
  C=CC(=C)C=O.C=O   Ea = 3.65 ± 0.01 eV, ΔE = +1.42 ± 0.01 eV  (loss of formaldehyde)
  C=C=C1CC1(O)OC   Ea = 4.04 ± 0.01 eV, ΔE = +2.60 ± 0.01 eV